Calculated barriers for different R in [R]c1cccs1 (gas phase, electronic energies; closed-shell steps only; lowest routes found; machine-learned potential, ±0.6 kcal/mol)

R = amino: Nc1cccs1 → NC=C=CC=S

R,barrier / kcal/mol,reaction energy / kcal/mol
carbamoyl,104.6,46.9
methylsulfonyl,109.1,48.0
difluoromethyl,109.4,46.3
fluoro,110.3,46.3
methoxycarbonyl,110.0,48.7
amino,76.2,45.1
formyl,111.4,51.2
methyl,104.0,46.3
allyl,103.4,46.5
cyclopropyl,77.2,46.0
trifluoromethoxy,105.0,46.5
acetyl,105.7,50.3
carboxy,110.5,48.8